Computed reactions and their energies (electronic energies, gas phase; products apart; machine-learned potential, ±0.02 eV)

CC1=CN(C)[C@H]1[C@@H](P)CCl
→ C/N=C/C(C)=C/C(P)CCl: reaction energy -0.84 eV
→ C/N=C/C(C)=C\C(P)CCl: reaction energy -0.76 eV
→ CC1=CN(C)C1.P=CCCl: reaction energy +1.23 eV
→ CC1=CN(C)C1.P/C=C\Cl: reaction energy +1.22 eV

* * *

CC(=S)OCF
→ CC(=O)SCF: reaction energy -0.36 eV
→ C=O.CC(F)=S: reaction energy +0.94 eV
→ C=C(S)OCF: reaction energy +0.67 eV
→ CC=S.O=CF: reaction energy +0.43 eV
→ C=C=S.OCF: reaction energy +1.43 eV

* * *

CC#CN(N)SC
→ C=S.CC=C=NN: reaction energy +0.13 eV